Calculated reactions (electronic energies, gas phase)

From C=C1NC=C(NS)C1F
* C=C1NC/C(=[NH+]\[S-])C1F, activation energy 135 ± 3 kJ/mol  ([1,4] hydrogen shift)
* C=C1[N-]C/C(=[NH+]\S)C1F, activation energy 292 ± 3 kJ/mol  ([1,2] hydrogen shift)
* C=C1NC/C(=N/S)C1F, activation energy 298 ± 3 kJ/mol  ([1,3] hydrogen shift)
* C=C1[C@@H](F)[C@]1(C=N)NS, activation energy 323 ± 9 kJ/mol  ([1,3] shift of a group)
* C[C@@]12N[C@@H]1/C(=N\S)[C@H]2F, activation energy 389 ± 3 kJ/mol